Isomers, calculated energies in kcal/mol (gas phase, no zero-point energy; best shapes found; from a machine-learned potential)

isomer,energy
CC#C/C=N\O,0
C=C/C=C/N=O,1 ± 2
C/C=C1/C=NO1,1 ± 1
CC#C/C=[NH+]/[O-],9 ± 1
C#C/C=N\OC,15 ± 1
CC=C=C=NO,15 ± 1
CC=C=CN=O,16 ± 1

---

isomer,energy
C/C=C1/SCCC1N,0
CC[C@@]12N[C@@H]1CCS2,10 ± 1
C=CC(N)C(=S)CC,18 ± 1
C/C=C/C(N)CC=S,20 ± 1
C=CC(N)/C(S)=C\C,21 ± 1

---

isomer,energy
CC(CF)(CF)CC#N,0
C/C(=C/C(=N)CF)CF,18 ± 1
CC(C=C=N)(CF)CF,26 ± 1
N=CC1CC1(CF)CF,28 ± 1

---

isomer,energy
C=C1CC(C)=C(C)N1,0
C=C/N=C(\C)C(=C)C,16 ± 1
C=C=NC(C)C(=C)C,28 ± 1
C=C(C)C1(C)CC1=N,35 ± 1
C=C(C)C1(C)NC1=C,39 ± 1

---

isomer,energy
CC(=O)/N=C/C(C)O,0
CC(=N)OC(C)C=O,3 ± 1
CC(=O)N[C@@H]1O[C@H]1C,6 ± 1
C/C(O)=N\[C@@H]1O[C@H]1C,16 ± 1
C=C(O)N[C@@H]1O[C@H]1C,29 ± 1

---

isomer,energy
C=NSC(=O)NS,0
C=NS/C(O)=N\S,17 ± 1
C=NSC(=N)OS,24 ± 1

---

isomer,energy
NC1=NCOC1,0
C=NC(=N)OC,15 ± 1
COCNC#N,16 ± 1
COCN=C=N,21 ± 1

---

isomer,energy
CC(C)C#[O+],0
CCCC#[O+],2 ± 1
[OH+]=C1CCC1,14 ± 1
C=C(O)[CH+]C,25 ± 1
CCC=C=[OH+],42 ± 1

---

isomer,energy
C[C@@H]1[C@@H]2C[C@H]1N(C)C(=O)N2,0
CN1C(=N)O[C@@]2(C)CC[C@@H]12,8 ± 1
CC1=CCC1N(C)C(N)=O,10 ± 1
CC1=CCC1N(C)C(=N)O,25 ± 1
CC1=CCC1[NH+](C)C(=N)[O-],38 ± 1

---

isomer,energy
C=C(C)/C=C(C)/C=N/C,0
C=C(C=C(C)C)/C=N/C,1 ± 1
C=C(/C=N/C)[C@@H]1C[C@H]1C,10 ± 1